Easiest reactions found, calculated (gas phase, no zero-point energy; reactants and products apart; ±0.8 kcal/mol)

Start: C=C(C)C(=O)Br.CC/C(F)=N/C
* C=N[C@](F)(CC)C[C@H](C)C(=O)Br, ΔE -19.1 kcal/mol; barrier 33.4 kcal/mol  (addition)
* C=N[C@](F)(CC)C[C@@H](C)C(=O)Br, ΔE -19.5 kcal/mol; barrier 33.9 kcal/mol  (addition)
* C=NC(F)(CC)C(C)(C)C(=O)Br, ΔE -15.8 kcal/mol; barrier 34.1 kcal/mol  (addition)
* C=N[C@](F)(CC)O[C@H](Br)C(=C)C, ΔE 3.5 kcal/mol; barrier 43.9 kcal/mol  (addition)
* CC(=C=O)CF.CC/C(Br)=N/C, ΔE 15.7 kcal/mol; barrier 44.8 kcal/mol
* C=N[C@](F)(CC)[C@](O)(Br)C(=C)C, ΔE -1.1 kcal/mol; barrier 49.0 kcal/mol  (addition)
* C/N=C(\F)CCC/C(C)=C(\O)Br, ΔE -8.9 kcal/mol; barrier 56.4 kcal/mol  (addition)